Computed reactions and their energies (gas phase, no zero-point energy; products apart; machine-learned potential, ±0.5 kcal/mol)

**CC(N)(O)N1CC1**
- CC(=O)N1CC1.N: energy change 3.1 kcal/mol
- C1CN1.CC(N)=O: energy change 1.2 kcal/mol
- CC(=N)N1CC1.O: energy change 11.7 kcal/mol
- C.NC(=O)N1CC1: energy change -5.9 kcal/mol